Calculated relative energies of isomers, kcal/mol (gas phase, electronic energies; best shapes found)

C[C@H]1C[C@H]2CSC=C21  0.0
C[C@H]1C=C2CSC[C@H]21  4.4 ± 0.6
C=CCC(=C)/C=C\S  7.8 ± 0.6
C=C1CC(C)/C1=C\S  8.4 ± 0.6
C=C1C[C@H](C)[C@@H]1C=S  11.1 ± 0.6

CC1=NOCO1  0.0
CC(=O)CN=O  17.6 ± 0.4
C=C(CO)N=O  28.6 ± 0.4
CC1(N=O)CO1  38.1 ± 0.4
CC(C[O-])=[N+]=O  72.4 ± 2.1

CC1CC(=O)ON=C1F  0.0
CC1C=C(O)ON=C1F  16.6 ± 0.6
CC(C=C=O)/C(F)=N\O  25.8 ± 0.6
C=C/C(F)=N\OC(=C)O  35.1 ± 0.6
C/C(CC=O)=C(\F)N=O  39.0 ± 0.6

CC1=NCCC1C  0.0
C=C1NCCC1C  7.8 ± 0.5
C[C@]12C[C@H]1CCN2  19.4 ± 0.5

CNC(=O)CCSC=N  0.0
C/N=C(\O)CCSC=N  15.4 ± 0.6
CN1NCSCCC1=O  21.1 ± 0.6
C=NN(C)C(=O)CCS  25.4 ± 0.6
CN1N2CSCCC12O  43.3 ± 0.6
CN1NCSCC=C1O  45.8 ± 0.6

N=C1C=C([SiH3])NCC1  0.0
NC1=C=C([SiH3])NCC1  42.5 ± 0.6
NC1=CC[NH2+]C([SiH3])=[C-]1  67.3 ± 0.6

BOC(O)C#N  0.0
BOC(=N)C=O  2.6 ± 0.4
BOC1=NC1O  35.4 ± 0.4
BO[C]/N=C\O  47.4 ± 0.4
BOC(=N)[C]O  53.5 ± 0.4

O=C1CCCC(F)=N1  0.0
O=C=NC1(F)CCC1  14.5 ± 0.6
O=C(F)N=C1CCC1  18.9 ± 0.6
O=C=NCC1(F)CC1  24.1 ± 0.6
OC1=N[C@@]2(F)C[C@@H]1C2  33.2 ± 0.6

C=C(CC(N)=O)N(C)C  0.0
C=C(N)C1(N(C)C)CO1  39.7 ± 0.6
CN(C)[C@]12CO[C@@]1(N)C2  53.6 ± 0.6
CN(C)C1(CO)CC1=N  53.7 ± 0.6
CN(C)C1(CO)C=C1N  62.8 ± 0.6

C=C1N[C@](C)(CC)[C@H]1N  0.0
C#C[C@H](N)[C@](C)(N)CC  11.5 ± 0.6
CC[C@]1(C)[C@@H](N)[C@@H]2CN21  18.6 ± 0.6